Substituent effects on [R]c1ccccn1 with methanethiol (addition), computed (electronic energies, gas phase; relative to separate molecules; closed-shell steps only; lowest routes found; from a machine-learned potential, ±0.7 kcal/mol)

R = hydroxy: CS.Oc1ccccn1 → CSC1C=C(O)N=CC1

| R | barrier relative to R = H (kcal/mol) | reaction energy (kcal/mol) |
|---|---|---|
| carbamoyl | 0.7 | 8.8 |
| hydroxy | -1.4 | 13.7 |
| chloromethyl | -0.2 | 9.6 |
| methoxycarbonyl | -0.5 | 9.6 |
| methylthio | -2.2 | 11.6 |
| chloro | 0.5 | 9.7 |
| ethyl | -0.3 | 8.3 |
| dihydroxyboryl | -0.7 | 9.4 |
| 2-oxopropyl | 0.1 | 8.3 |
| H | 0.0 | 8.8 |
(R = H: 57.1 kcal/mol)